Lowest calculated barriers found (gas phase, no zero-point energy; reactants and products apart; machine-learned potential)

C1=CCC1.c1c[nH]cn1

| product | barrier (kcal/mol) | reaction energy (kcal/mol) |
|---|---|---|
| C1=NC=NC1C1CCC1 | 45 ± 1 | -14 ± 1 |
| C1=C[C@@H]([C@H]2CN=CN2)C1 | 46 ± 1 | -5 ± 1 |
| C1=NC(C2CCC2)N=C1 | 53 ± 1 | -15 ± 1 |
| c1cn(C2CCC2)cn1 | 66 ± 1 | -27 ± 1 |

C=CC(=C)C.OC1=CCC1

| product | barrier (kcal/mol) | reaction energy (kcal/mol) |
|---|---|---|
| CC1=CC[C@@H]2CC[C@]2(O)C1 | 25 ± 1 | -44 ± 1 |
| C=CC(C)(C)C1CCC1=O | 27 ± 1 | -36 ± 1 |
| C=C[C@@H](C)C[C@@H]1CCC1=O | 30 ± 1 | -35 ± 1 |
| C=C(C)[C@@H](C)[C@]1(O)C=CC1 | 36 ± 1 | -18 ± 1 |
| C=C(C)[C@@H](C)[C@@H]1CC=C1O | 37 ± 1 | -23 ± 1 |

C=CC(=C)C.SC1=CCC1

| product | barrier (kcal/mol) | reaction energy (kcal/mol) |
|---|---|---|
| C=C(C)[C@@H](C)[C@H]1CCC1=S | 21 ± 1 | -29 ± 1 |
| CC1=CC[C@@H]2CC[C@]2(S)C1 | 23 ± 1 | -46 ± 1 |
| C=C(C)CCC1CCC1=S | 26 ± 1 | -28 ± 1 |
| C=C[C@@H](C)C[C@H]1CCC1=S | 27 ± 1 | -25 ± 1 |
| C/C=C(/C)CSC1=CCC1 | 32 ± 1 | -22 ± 1 |
| C=C(C)[C@@H](C)[C@H]1CC=C1S | 35 ± 1 | -23 ± 1 |

C=CC(=C)C.CC(=O)OC1=CCC1

| product | barrier (kcal/mol) | reaction energy (kcal/mol) |
|---|---|---|
| CC1=CCOC(C)(OC2=CCC2)C1 | 37 ± 1 | -11 ± 1 |

C=CC(=C)C.ClCC1=CCC1

| product | barrier (kcal/mol) | reaction energy (kcal/mol) |
|---|---|---|
| CC1=CC[C@@]2(CCl)CC[C@H]2C1 | 22 ± 1 | -47 ± 1 |
| CC1=CC[C@@H]2CC[C@]2(CCl)C1 | 22 ± 1 | -48 ± 1 |
| CC(C)=CCC1CC=C1CCl | 52 ± 2 | -23 ± 1 |

C1=C(C2CO2)CC1.C=CC(=C)C

| product | barrier (kcal/mol) | reaction energy (kcal/mol) |
|---|---|---|
| CC1=CC[C@@]2([C@@H]3CO3)CC[C@H]2C1 | 26 ± 1 | -47 ± 1 |
| C=CC(C)(C)C1CC/C1=C1/CO1 | 47 ± 1 | -14 ± 1 |
| CC(C)=CCC1(C2=CCC2)CO1 | 56 ± 1 | -26 ± 1 |

C=CC(=C)C.CC(=O)NC1=CCC1

| product | barrier (kcal/mol) | reaction energy (kcal/mol) |
|---|---|---|
| C=CC(C)(C)C1CC=C1NC(C)=O | 35 ± 1 | -23 ± 1 |
| C=C(C)CCO/C(C)=N\C1=CCC1 | 56 ± 1 | 6 ± 1 |

C=CC(=C)C.[SiH3]C1=CCC1

| product | barrier (kcal/mol) | reaction energy (kcal/mol) |
|---|---|---|
| CC1=CC[C@@H]2CC[C@]2([SiH3])C1 | 20 ± 1 | -44 ± 1 |
| CC(C)=CC[SiH2]C1=CCC1 | 49 ± 1 | -31 ± 1 |

C=CC(=C)C.FC(F)(F)C1=CCC1

| product | barrier (kcal/mol) | reaction energy (kcal/mol) |
|---|---|---|
| CC1=CC[C@@H]2CC[C@]2(C(F)(F)F)C1 | 20 ± 1 | -50 ± 1 |
| C=C(C)C1C=C(C(F)(F)F)CCC1 | 78 ± 2 | -52 ± 1 |

C=CC(=C)C.OB(O)C1=CCC1

| product | barrier (kcal/mol) | reaction energy (kcal/mol) |
|---|---|---|
| CC1=CC[C@@H]2CC[C@]2(B(O)O)C1 | 20 ± 1 | -42 ± 1 |

CS.ClCC1=CCC1

| product | barrier (kcal/mol) | reaction energy (kcal/mol) |
|---|---|---|
| CSC1(CCl)CCC1 | 42 ± 1 | -28 ± 1 |
| CS[C@@H]1CC[C@H]1CCl | 45 ± 1 | -28 ± 1 |
| C=C(CCl)CCSC | 73 ± 2 | -29 ± 1 |
| SC[C@@H]1CC[C@H]1CCl | 82 ± 1 | -29 ± 1 |

CS.[SiH3]C1=CCC1

| product | barrier (kcal/mol) | reaction energy (kcal/mol) |
|---|---|---|
| CSC1([SiH3])CCC1 | 41 ± 1 | -25 ± 1 |
| CS[SiH2]C1=CCC1.[H][H] | 46 ± 1 | -11 ± 1 |
| CS[C@@H]1CC[C@H]1[SiH3] | 46 ± 1 | -26 ± 1 |
| C1=CCC1.CS[SiH3] | 50 ± 1 | -12 ± 1 |